Computed reactions and their energies (electronic energies, gas phase; reactants and products apart; closed-shell steps only)

product, reaction energy (kcal/mol)

# CCN(N)CC
C=C.CCNN	22.6 ± 0.4

# CCCC(CS)CNS
CCCC(C=N)CS.S	2.2 ± 0.6
C=S.CCCCCNS	28.2 ± 0.6
CC/C=C\CS.CNS	24.0 ± 0.6
C=NS.CCCCCS	18.7 ± 0.6

# ClC1=NCC2CN12
ClC1=NCCC=N1	-17.0 ± 0.5
ClC1=NCC=CN1	-21.3 ± 0.5
ClC1=NC=CCN1	-20.3 ± 0.5
ClC1=NC[C-]2C[NH+]12	54.7 ± 0.5
C=C1CNC(Cl)=N1	-19.2 ± 0.5

# C=C=C(O)OCC#CC
C=C=C(C)C(=C)C(=O)O	-55.8 ± 0.4
C=CC(=O)OCC#CC	-43.9 ± 0.4
C=C=C=O.CC#CCO	12.6 ± 0.4

# C/N=C\C(=N)Cl.CC1CC2=C1S2
C=N[C@@H](C(=N)Cl)[C@]12S[C@H]1C[C@H]2C	-89.4 ± 0.9
C=N[C@@H](C(=N)Cl)[C@]12C[C@@H](C)[C@H]1S2	-91.0 ± 0.9

# C=CC(=S)C(=O)N(C)O
C=CC(S)=C=O.C=NO	26.8 ± 0.6
CC1ON(C)C(=O)C1=S	-10.1 ± 0.6
CN1OCCC(=S)C1=O	-5.7 ± 0.6
C=CC(=S)C(=O)N=C.O	-14.2 ± 0.6

# ON1N=C(Br)N1
N=C(Br)/N=N/O	-36.8 ± 0.4

# COC1(C(=N)C(O)=S)CO1
COC1(C(=N)C(=O)S)CO1	-1.1 ± 0.7
COC1([O-])C[S+]=C(O)C1=N	14.6 ± 0.7
CO/C(C=O)=C(/N)C(O)=S	-19.5 ± 0.7
CO.N#CC(O)=S.[C]1CO1	75.6 ± 0.7
O/C(S)=C1/NCOC12CO2	1.1 ± 0.7

# C#C/C=C/C=C.S=C1CC1(S)Cl
C=C[C@@H]1C=C=C[C@@]2(C[C@]2(S)Cl)S1	-24.7 ± 0.8

# C=C=C=C1CNCO1
C=C=C=C(O)CN=C	7.5 ± 0.6
CC#CC1=CNCO1	-8.9 ± 0.6
C=CC#CCNC=O	-22.2 ± 0.6
CC#C[C@@]12CN[C@@H]1O2	19.1 ± 0.6

# CC/N=C(/N)C#CCCl
CCNC(=N)C#CCCl	-0.7 ± 0.6
C=NC(N)=C=C(C)CCl	6.2 ± 0.6
C#CCCl.CCN=C=N	24.9 ± 0.6

# CCC(F)N(C)C(C)(O)O
CCC(F)N(C)C(C)=O.O	-3.0 ± 0.7
CC(=O)O.CCC(F)NC	-2.8 ± 0.7
C.CCC(F)N(C)C(=O)O	-10.1 ± 0.7
CCC(F)/N=C(\C)O.CO	17.2 ± 0.7